[R]C1=CCCS1(=O)=O: computed barriers against R (gas phase, electronic energies; closed-shell steps only; lowest routes found)

R = carboxymethyl: O=C(O)CC1=CCCS1(=O)=O → C/C=C\C(CC(=O)O)=S(=O)=O

barrier, kcal/mol
CN(C)C1=CCCS1(=O)=O → C/C=C\C(N(C)C)=S(=O)=O: 77 ± 1
NC1=CCCS1(=O)=O → C/C=C\C(N)=S(=O)=O: 79 ± 1
CSC1=CCCS1(=O)=O → C/C=C\C(SC)=S(=O)=O: 82 ± 1
O=S1(=O)CCC=C1C1CO1 → C/C=C\C(C1CO1)=S(=O)=O: 88 ± 1
O=C(O)CC1=CCCS1(=O)=O → C/C=C\C(CC(=O)O)=S(=O)=O: 89 ± 1
C#CC1=CCCS1(=O)=O → C#CC(/C=C\C)=S(=O)=O: 90 ± 1
N#CC1=CCCS1(=O)=O → C/C=C\C(C#N)=S(=O)=O: 90 ± 1
O=S1(=O)CCC=C1[SiH3] → C/C=C\C([SiH3])=S(=O)=O: 90 ± 1
C=CC1=CCCS1(=O)=O → C=CC(/C=C\C)=S(=O)=O: 90 ± 1
O=S1(=O)CCC=C1c1ccncc1 → C/C=C\C(c1ccncc1)=S(=O)=O: 90 ± 1
O=S1(=O)CCC=C1C(F)(F)F → C/C=C\C(=S(=O)=O)C(F)(F)F: 91 ± 1
O=CC1=CCCS1(=O)=O → C/C=C\C(C=O)=S(=O)=O: 93 ± 2
O=S1(=O)CCC=C1C(F)F → C/C=C\C(C(F)F)=S(=O)=O: 93 ± 1
O=C(O)C1=CCCS1(=O)=O → C/C=C\C(C(=O)O)=S(=O)=O: 94 ± 2
COC(=O)C1=CCCS1(=O)=O → C/C=C\C(C(=O)OC)=S(=O)=O: 95 ± 2
COCC1=CCCS1(=O)=O → C/C=C\C(COC)=S(=O)=O: 96 ± 2
CC(=O)C1=CCCS1(=O)=O → C/C=C\C(C(C)=O)=S(=O)=O: 97 ± 2